Calculated reaction energies (electronic energies, gas phase; products apart; machine-learned potential, ±0.015 eV)

Reactant: N#COCS
Product: C=S.N=C=O
Reaction energy: -0.30 eV

Reactant: N#COCS
Product: C=S.N#CO
Reaction energy: +0.77 eV